Lowest calculated barriers found (gas phase, no zero-point energy)

Start: C=C=C(O)N(O)C(C)=O

| product | reaction energy (kcal/mol) | barrier (kcal/mol) |
|---|---|---|
| C=CC(=O)N(O)C(C)=O | -37.8 ± 0.6 | 39.0 ± 0.6 |
| C=C1OC(C)(O)N=C1O | -68.1 ± 0.6 | 48.9 ± 2.1 |